Computed reactions, easiest found (electronic energies, gas phase; products apart; closed-shell steps only)

{"reactant": "C=CCC(=O)CCC=O", "reactions_kj_mol": [{"product": "C=CCC1(O)CC=CO1", "barrier": 181, "reaction_energy": 21, "error": 2}, {"product": "O=C1C=CCC(O)CC1", "barrier": 185, "reaction_energy": -34, "error": 2}, {"product": "C=CCC1=CCC(O)O1", "barrier": 192, "reaction_energy": 21, "error": 2}, {"product": "CC1CC(=O)CC=CO1", "barrier": 196, "reaction_energy": -15, "error": 2}, {"product": "C=C/C=C1\\CCC(O)O1", "barrier": 204, "reaction_energy": -3, "error": 2}, {"product": "C=C/C=C(/O)CCC=O", "barrier": 274, "reaction_energy": 24, "error": 2, "type": "[1,3] hydrogen shift"}, {"product": "C[C@H]1CC(=O)[C@@H]1CC=O", "barrier": 280, "reaction_energy": 3, "error": 9}, {"product": "O=CC/C=C1/CCCO1", "barrier": 292, "reaction_energy": 5, "error": 9}, {"product": "C=CC/C(O)=C/CC=O", "barrier": 301, "reaction_energy": 44, "error": 2, "type": "[1,3] hydrogen shift"}, {"product": "C=CCC(=O)C/C=C/O", "barrier": 301, "reaction_energy": 44, "error": 2, "type": "[1,3] hydrogen shift"}]}

{"reactant": "O=CC(=O)CCC(=O)c1ccccc1", "reactions_kj_mol": [{"product": "O=CC1(O)CC=C(c2ccccc2)O1", "barrier": 194, "reaction_energy": 19, "error": 2}]}

{"reactant": "CC(=O)C(=O)CCC(=O)S(C)(=O)=O", "reactions_kj_mol": [{"product": "C=S(=O)(O)C(=O)CCC(=O)C(C)=O", "barrier": 270, "reaction_energy": 184, "error": 4, "type": "[1,3] hydrogen shift"}, {"product": "C=C(O)C(=O)CCC(=O)S(C)(=O)=O", "barrier": 306, "reaction_energy": 18, "error": 4, "type": "[1,3] hydrogen shift"}, {"product": "CC(=O)C(=O)C/C=C(\\O)S(C)(=O)=O", "barrier": 336, "reaction_energy": 29, "error": 4, "type": "[1,3] hydrogen shift"}]}

{"reactant": "O=C(CO)CCC(=O)c1ccccc1", "reactions_kj_mol": [{"product": "O=C1CC/C(=C/O)O[C@H]2C=CC=C[C@H]12", "barrier": 274, "reaction_energy": 171, "error": 2}]}

{"reactant": "C#CCC(=O)CCC(=O)C1CC1", "reactions_kj_mol": [{"product": "O=C1C=C=CC(O)(C2CC2)CC1", "barrier": 198, "reaction_energy": 40, "error": 2}, {"product": "C#C/C=C(/O)CCC(=O)C1CC1", "barrier": 267, "reaction_energy": 23, "error": 2, "type": "[1,3] hydrogen shift"}, {"product": "C#CCC(=O)CCC(=O)CC=C", "barrier": 270, "reaction_energy": -7, "error": 9}, {"product": "C=C1CC(=O)C1CC(=O)C1CC1", "barrier": 278, "reaction_energy": -34, "error": 9}, {"product": "O=C(CCC1C=C=CO1)C1CC1", "barrier": 285, "reaction_energy": 177, "error": 2}, {"product": "C#C/C=C(\\O)CCC(=O)C1CC1", "barrier": 289, "reaction_energy": 18, "error": 2, "type": "[1,3] hydrogen shift"}, {"product": "C=C1CC(=O)CC=C(C2CC2)O1", "barrier": 300, "reaction_energy": -42, "error": 2}, {"product": "C#CCC(=O)CC.O=C=C1CC1", "barrier": 447, "reaction_energy": 182, "error": 2}]}

{"reactant": "CC#CC(=O)CCC(=O)C1CCC1", "reactions_kj_mol": [{"product": "CC#CC(=O)C/C=C(\\O)C1CCC1", "barrier": 311, "reaction_energy": 39, "error": 2, "type": "[1,3] hydrogen shift"}]}